Calculated relative energies of isomers, kcal/mol (electronic energies, gas phase; best shapes found; from a machine-learned potential, ±0.6 kcal/mol)

CC/C=C/N(C)C(=O)C[SiH3] < C=CCCN(C)C(=O)C[SiH3] < CN(CC1CC1)C(=O)C[SiH3] < CN(CC1CC1)/C(O)=C/[SiH3]
0.0, 4.0, 9.8, 28.9

C[C@@H](F)[C@@H]1CCC(O)=C1Cl < CC/C(=C\C(=O)Cl)C(C)F < CC[C@H](C(Cl)=C=O)[C@@H](C)F
0.0, 1.8, 21.4

CCC(C)(CCl)C(=O)O < C=C(C)C(O)(Cl)OCC < CCO/C(O)=C(/C)CCl
0.0, 33.5, 34.5

C#CCN(C)C(=O)CC < C/C=C1/OCC=CN1C < C=C=CO/C(CC)=N/C < C=C=CO/C(CC)=N\C < C#CCN(C)/C(O)=C/C
0.0, 0.6, 18.8, 21.9, 23.4

CNCC(=O)NC < CN(C)C(=O)CN < CN(C)/C(O)=C\N < C[NH+](C)/C([O-])=C\N < C[NH+](C)C1([O-])CN1
0.0, 2.1, 27.7, 35.2, 55.3

N=C/C=C/C(O)=S < N=C/C=C\C(O)=S < OC(=S)C1C=CN1 < O=C([S-])C1CC=[NH+]1 < O/C(S)=C1\C=CN1 < O[C@]1(S)[C@H]2C=N[C@H]21
0.0, 2.8, 22.6, 33.4, 39.9, 56.9